Computed reactions and barriers (gas phase, no zero-point energy; reactants and products apart; closed-shell steps only; machine-learned potential)

reactant: FC1N=[CH:3][CH2:2]1.OC1CCO[PH:1]1
product: OC1CCO[PH:1]12[CH2:2]C(F)N=[CH:3]2
bonds: broken C2-C3; formed P1-C2, P1-C3
reaction energy: -78 ± 3 kJ/mol
barrier: 209 ± 3 kJ/mol

reactant: C1CC([OH:1])PO1.F[CH:2]1CC=[N:3]1
product: F[C@@H:2](CC=[NH:3])[O:1][C@H]1CCOP1
bonds: broken O1-H4, C2-N3; formed O1-C2, H4-N3
reaction energy: -132 ± 3 kJ/mol
barrier: 255 ± 9 kJ/mol

reactant: C[SiH2]CC(C)[CH:1]([OH:2])[OH:3]
product: C[SiH2]CC(C)[CH:1]=[O:2].[OH2:3]
bonds: broken C1-O3, O2-H4; formed O3-H4
reaction energy: 44 ± 2 kJ/mol
barrier: 194 ± 2 kJ/mol

reactant: CC(C[SiH2:2][CH3:1])C(O)[OH:3]
product: C[C@H]1C[SiH2:2][O:3][C@H]1O.[CH4:1]
bonds: broken C1-Si2, O3-H4; formed C1-H4, Si2-O3
reaction energy: -73 ± 2 kJ/mol
barrier: 230 ± 2 kJ/mol

reactant: CC(C[SiH2:1]C)[CH:2](O)[OH:3]
product: C[C@@H](C[Si@H:1](C)[OH:3])[CH2:2]O
bonds: broken Si1-H4, C2-O3; formed Si1-O3, C2-H4
reaction energy: -146 ± 2 kJ/mol
barrier: 291 ± 2 kJ/mol

reactant: C[SiH2]C[CH:1](C)[CH:2](O)[OH:3]
product: C[SiH2]C/[C:1](C)=[CH:2]\O.[OH2:3]
bonds: broken C1-H4, C2-O3; formed O3-H4
reaction energy: 65 ± 2 kJ/mol
barrier: 300 ± 2 kJ/mol

reactant: CC(C[SiH2:2][CH3:1])[CH:3](O)[OH:4]
product: C[C@@H](C[SiH2:2][OH:4])[C@H:3](O)[CH3:1]
bonds: broken C1-Si2, C3-O4; formed C1-C3, Si2-O4
reaction energy: -115 ± 2 kJ/mol
barrier: 325 ± 2 kJ/mol

reactant: C[SiH2]C[CH:1](C)[CH:2](O)[OH:3]
product: C[SiH2]C[CH2:1]C.O[CH:2]=[O:3]
bonds: broken C1-C2, O3-H4; formed C1-H4
reaction energy: 8 ± 2 kJ/mol
barrier: 341 ± 2 kJ/mol

reactant: CC#C/[CH:1]=C/[CH:2](C=O)[O:3]C=[CH2:4]
product: CC#C[CH:1](/C=[CH:2]\C=O)[CH2:4]C=[O:3]
bonds: broken C2-O3; formed C1-C4
reaction energy: -67 ± 2 kJ/mol
barrier: 137 ± 2 kJ/mol

reactant: C=COC(/[CH:1]=C/C#[C:2]C)[CH:3]=[O:4]
product: C=CO[C@H]1[C@@H:1]2C=C=[C:2](C)[O:4][C@H:3]12
bonds: formed C1-C3, C2-O4
reaction energy: 140 ± 2 kJ/mol
barrier: 253 ± 2 kJ/mol

reactant: C[C@:1]12C[C@@:4]1(Cl)[C:3](=O)[CH2:2]2
product: C[C:1](C[C:4](Cl)=[C:3]=O)=[CH2:2]
bonds: broken C1-C4, C2-C3
reaction energy: 15 ± 2 kJ/mol
barrier: 96 ± 2 kJ/mol

reactant: C[C@@:1]12CC(=O)[C@:2]1([Cl:3])[CH2:4]2
product: C[C:1]1([Cl:3])CC(=O)[C:2]1=[CH2:4]
bonds: broken C1-C4, C2-Cl3; formed C1-Cl3
reaction energy: -28 ± 2 kJ/mol
barrier: 229 ± 9 kJ/mol

reactant: O=C1C[C@@:2]2([CH3:1])C[C@@:3]12Cl
product: O=C1C[C:2](=[CH2:1])C[CH:3]1Cl
bonds: broken C1-H4, C2-C3; formed C3-H4
reaction energy: -93 ± 2 kJ/mol
barrier: 231 ± 9 kJ/mol

reactant: Cl[C@@:4]12C[C@:2]1([CH3:1])CC2=[O:3]
product: Cl[C:4]1=C([OH:3])C[C:2](=[CH2:1])C1
bonds: broken C1-H5, C2-C4; formed O3-H5
reaction energy: -68 ± 2 kJ/mol
barrier: 233 ± 2 kJ/mol

reactant: C[C@@:1]12C[C:2](=O)[C@:3]1(Cl)[CH2:4]2
product: C[C:1]1=[C:3](Cl)[CH2:4][C:2](=O)C1
bonds: broken C1-C4, C2-C3; formed C2-C4
reaction energy: -125 ± 2 kJ/mol
barrier: 244 ± 9 kJ/mol

reactant: CC/[CH:1]=C/[CH:2](CC(=O)O)[O:3]C=[CH2:4]
product: CC[CH:1](/C=[CH:2]/CC(=O)O)[CH2:4]C=[O:3]
bonds: broken C2-O3; formed C1-C4
reaction energy: -60 ± 2 kJ/mol
barrier: 148 ± 2 kJ/mol

reactant: CC/C=C/[CH:1]([O:2]C=[CH2:3])[CH2:4]C(=O)O
product: C(=[O:2])[CH3:3].CC/C=C/[CH:1]=[CH:4]/C(=O)O
bonds: broken C1-O2, C4-H5; formed C3-H5
reaction energy: 2 ± 2 kJ/mol
barrier: 175 ± 2 kJ/mol

reactant: C=[CH:4][O:3][CH:2](/C=[CH:1]/CC)CC(=O)O
product: C=[C:4]=[O:3].CC[CH2:1]/C=[CH:2]/CC(=O)O
bonds: broken C2-O3, C4-H5; formed C1-H5
reaction energy: 28 ± 2 kJ/mol
barrier: 200 ± 2 kJ/mol

reactant: CC/C=[CH:1]/[CH:2](CC(=O)O)[O:3]C=[CH2:4]
product: C(=[O:3])[CH3:4].CCC=[C:1]=[CH:2]CC(=O)O
bonds: broken C1-H5, C2-O3; formed C4-H5
reaction energy: 78 ± 2 kJ/mol
barrier: 242 ± 2 kJ/mol

reactant: C=COC(/C=C/CC)[CH2:1][C:2](=O)[OH:3]
product: C=COC(/C=C/CC)[CH3:1].O=[C:2]=[O:3]
bonds: broken C1-C2, O3-H4; formed C1-H4
reaction energy: -22 ± 2 kJ/mol
barrier: 317 ± 2 kJ/mol

reactant: C[CH:1](/C(N)=[C:4](/Cl)CN)[NH:2][NH2:3]
product: C/[CH:1]=C(\N)[CH:4](Cl)CN.[NH:2]=[NH:3]
bonds: broken C1-N2, N3-H5; formed C4-H5
reaction energy: 76 ± 3 kJ/mol
barrier: 202 ± 3 kJ/mol

reactant: CC(NN)/C(N)=[C:1](/[Cl:2])[CH2:3]N
product: CC(NN)C(N)=[C:1]=[CH:3]N.[ClH:2]
bonds: broken C1-Cl2, C3-H4; formed Cl2-H4
reaction energy: 136 ± 3 kJ/mol
barrier: 268 ± 3 kJ/mol

reactant: CC(NN)/[C:1](N)=C(/Cl)[CH2:2][NH2:3]
product: CC(NN)[C:1](N)(C(Cl)=[CH2:2])[NH2:3]
bonds: broken C2-N3; formed C1-N3
reaction energy: 13 ± 3 kJ/mol
barrier: 292 ± 3 kJ/mol

reactant: CC(NN)/C(N)=[C:1](/Cl)[CH2:2][NH2:3]
product: CC(NN)/C(N)=[CH:1]/Cl.[CH2:2]=[NH:3]
bonds: broken C1-C2, N3-H4; formed C1-H4
reaction energy: 115 ± 3 kJ/mol
barrier: 367 ± 3 kJ/mol

reactant: CC(NN)/[C:1](N)=[C:2](/Cl)C[NH2:3]
product: C[C@@H](NN)[C@H:1](N)[C@:2]1(Cl)C[NH:3]1
bonds: broken N3-H4; formed C1-H4, C2-N3
reaction energy: 82 ± 3 kJ/mol
barrier: 382 ± 3 kJ/mol

reactant: C=C[S:1][C:2](=O)Cl.ClC1OCN1[NH2:3]
product: C=C[SH:1].O=[C:2](Cl)[NH:3]N1COC1Cl
bonds: broken S1-C2, N3-H4; formed S1-H4, C2-N3
reaction energy: -12 ± 4 kJ/mol
barrier: 169 ± 4 kJ/mol

reactant: COC(/C=[CH:1]\CO[CH:2]=[CH2:3])=[O:4]
product: COC1=C[C@@H:1]2CO[C@@H:2]([CH2:3]2)[O:4]1
bonds: formed C1-C3, C2-O4
reaction energy: -16 ± 2 kJ/mol
barrier: 158 ± 2 kJ/mol

reactant: COC(=O)/[CH:1]=C\[CH2:2][O:3]C=[CH2:4]
product: COC(=O)[CH:1](C=[CH2:2])[CH2:4]C=[O:3]
bonds: broken C2-O3; formed C1-C4
reaction energy: -59 ± 2 kJ/mol
barrier: 161 ± 2 kJ/mol

reactant: C=COC/[CH:1]=C\[C:2](=O)[O:3][CH3:4]
product: C=COC[CH2:1]C=[C:2]=O.[O:3]=[CH2:4]
bonds: broken C2-O3, C4-H5; formed C1-H5
reaction energy: 148 ± 2 kJ/mol
barrier: 294 ± 2 kJ/mol

reactant: C=COC/C=[CH:1]\[C:2](=O)[O:3]C
product: C=COC/C=[CH:1]\[O:3]C.[O+]#[C-:2]
bonds: broken C1-C2, C2-O3; formed C1-O3
reaction energy: 107 ± 2 kJ/mol
barrier: 396 ± 2 kJ/mol